Loss of hydrogen: 6 computed examples (gas phase, electronic energies; products apart; closed-shell steps only; ±0.4 kcal/mol)

reaction energy in kcal/mol
CC(O[SiH3])C(=O)O → CC1O[SiH2]OC1=O.[H][H]: -11.2
CC/C(C)=C(\C)NO → C=C(CC)/C(C)=N/O.[H][H]: +18.0
BOCC=N → N=C1BOC1.[H][H]: +31.4
N/C=C\CCl → N=C/C=C/Cl.[H][H]: +34.3
NC=C(N)N → N=CC(=N)N.[H][H]: +21.2
CC(C)C(O)Br → CC(C)C(=O)Br.[H][H]: +18.0